Easiest reactions found, calculated (electronic energies, gas phase; reactants and products apart; from a machine-learned potential)

Reactions of CC(=C=O)[N+](=O)[O-].P

| product | barrier (kcal/mol) | reaction energy (kcal/mol) |
|---|---|---|
| C/C(C=O)=[N+](\[O-])OP | 30 ± 1 | -22 ± 1 |
| CC(=C=O)N1O[PH3]O1 | 33 ± 1 | 1 ± 1 |
| CC(P)(C=O)[N+](=O)[O-] | 40 ± 1 | -25 ± 1 |
| CC(=C=O)N(O)OP | 41 ± 2 | -5 ± 1 |
| CC(=C=O)N=O.O=[PH3] | 58 ± 1 | -26 ± 1 |

Reactions of CC(Br)=C=O.P

| product | barrier (kcal/mol) | reaction energy (kcal/mol) |
|---|---|---|
| CC(P)(Br)C=O | 35 ± 1 | -31 ± 1 |
| CC(Br)C(=O)P | 41 ± 1 | -32 ± 1 |

Reactions of CC(=C=O)c1cccs1.P

| product | barrier (kcal/mol) | reaction energy (kcal/mol) |
|---|---|---|
| CC(C(=O)P)c1cccs1 | 40 ± 1 | -26 ± 1 |
| C/C(C(=O)P)=C1/CC=CS1 | 41 ± 1 | -13 ± 1 |
| CC(=C=O)C1(P)C=CCS1 | 44 ± 1 | -1 ± 1 |
| CC(=C=O)C1=CC(P)CS1 | 45 ± 2 | -7 ± 1 |
| CC(=C=O)C1(P)CC=CS1 | 50 ± 2 | -1 ± 1 |
| CC(=C=O)[C@@H]1C=C[C@@H](P)S1 | 51 ± 1 | -2 ± 1 |
| CC(=C=O)[C@@H]1SC=C[C@H]1P | 55 ± 2 | -2 ± 1 |

Reactions of CC(=C=O)Cc1ccccc1.P

| product | barrier (kcal/mol) | reaction energy (kcal/mol) |
|---|---|---|
| CC(P)(C=O)Cc1ccccc1 | 39 ± 1 | -26 ± 1 |
| CC(=C=O)CC1=CC=CCC1P | 58 ± 2 | 9 ± 1 |
| CC(=C=O)C[C@@H]1C=CC=C[C@H]1P | 61 ± 2 | 10 ± 1 |

Reactions of Nc1ccc(CC=C=O)cc1.O=P(O)(O)O

| product | barrier (kcal/mol) | reaction energy (kcal/mol) |
|---|---|---|
| Nc1ccc(CCOP(=O)(O)O)cc1.[C-]#[O+] | 38 ± 1 | -16 ± 1 |

Reactions of O=C=CCCF.c1ccncc1

| product | barrier (kcal/mol) | reaction energy (kcal/mol) |
|---|---|---|
| FCC/C=C1\O[C@@H]2C=C[C@H]1C=N2 | 34 ± 1 | 10 ± 1 |
| FCCC#COC1C=CC=CN1 | 41 ± 1 | 35 ± 1 |
| O=C1[C@@H](CCF)[C@@H]2C=C[C@H]1N=C2 | 41 ± 1 | -10 ± 1 |
| O=C(/C=C/CF)C1C=CC=CN1 | 49 ± 1 | 4 ± 1 |
| O=C=C(CCF)C1C=CCC=N1 | 51 ± 1 | 9 ± 1 |
| O=C(/C=C/CF)C1C=CC=NC1 | 52 ± 1 | 4 ± 1 |
| O=C1C2C=CN(C=C2)C1CCF | 53 ± 1 | 8 ± 1 |
| O=C(/C=C/CF)C1CC=CC=N1 | 57 ± 1 | 4 ± 1 |